Easiest reactions found, calculated (electronic energies, gas phase; products apart; from a machine-learned potential)

FC1=C(Br)[C@@H]2CC[C@H]1SN2

| product | reaction energy (kcal/mol) | barrier (kcal/mol) | kind |
|---|---|---|---|
| FC1=CCCC=C1Br.N=S | 44 ± 2 | 41 ± 1 | retro-[4+2] cycloaddition |
| C=C.FC1=CSNC=C1Br | 43 ± 1 | 64 ± 1 | retro-[4+2] cycloaddition |
| F/C(=C\Br)C1CCC=NS1 | 6 ± 1 | 78 ± 1 |  |
| C=C[C@H]1SNC=C(Br)[C@@H]1F | 11 ± 1 | 83 ± 1 |  |